Easiest reactions found, calculated (gas phase, electronic energies; closed-shell steps only)

product, barrier, reaction energy (kcal/mol)

Start: NOC(=O)[C@@H]1S[C@@]12C=C(Cl)CC2
NOC(=O)C[C@@]12C=C(Cl)C[C@@H]1S2	90.5 ± 2.2	-1.2 ± 0.8